Computed reactions and barriers (gas phase, electronic energies; relative to separate molecules; products apart, ions in contact; closed-shell steps only; from a machine-learned potential)

C[C:1](C#[N:2])(ON)[CH2:3][OH:4] → C[C:1](=C=[NH:2])ON.[CH2:3]=[O:4] (loss of formaldehyde): broken C1–C3, O4–H5; formed N2–H5; Ea = 2.43 ± 0.02 eV; reaction energy 2.27 ± 0.02 eV

C[C:1](C#[N:2])(CO)[O:3][NH2:4] → C[C:1](=C=[NH:2])CO.[O:3]=[NH:4] (fragmentation): broken C1–O3, N4–H5; formed N2–H5; Ea = 2.57 ± 0.03 eV; reaction energy 2.24 ± 0.02 eV

C[C:1](C#N)(ON)[CH2:2][OH:3] → C[CH:1](C#N)ON.[CH2:2]=[O:3] (loss of formaldehyde): broken C1–C2, O3–H4; formed C1–H4; Ea = 3.35 ± 0.02 eV; reaction energy 0.94 ± 0.02 eV

CC(C[OH:3])(ON)[C:1]#[N:2] → CC1(ON)C[O:3][C:1]1=[NH:2] (rearrangement): broken O3–H4; formed C1–O3, N2–H4; Ea = 3.39 ± 0.02 eV; reaction energy 0.47 ± 0.02 eV

---

CC[NH:4]/C=[CH:3]/C.F/[C:1](Br)=[CH:2]\S → CC/[N:4]=C/[C@H:3](C)[C@H:2](S)[C@@H:1](F)Br (addition): broken N4–H5; formed C1–H5, C2–C3; Ea = 1.33 ± 0.03 eV; reaction energy -1.41 ± 0.03 eV

---

C1=N[S:3]CCN1.COC(O)[S:1][F:2] → COC(O)[S:1][S+:3]1CCNC=N1.[F-:2] (substitution at sulfur): broken S1–F2; formed S1–S3; Ea = 0.91 ± 0.04 eV; reaction energy -0.29 ± 0.04 eV

C1C[NH:3][CH:2]=NS1.COC(SF)[OH:1] → COC(SF)[O:1]/[CH:2]=N\SCC[NH2:3] (two become one): broken O1–H4, C2–N3; formed O1–C2, H4–N3; Ea = 1.68 ± 0.04 eV; reaction energy 0.16 ± 0.04 eV

C1=NSC[CH2:3][NH:4]1.COC(O)[S:1][F:2] → C1=NSC[CH:3]=[N:4]1.COC(O)[SH:1].[FH:2] (loss of hydrogen fluoride): broken S1–F2, C3–H5, N4–H6; formed S1–H5, F2–H6; Ea = 2.28 ± 0.09 eV; reaction energy -0.17 ± 0.04 eV

---

CCC(=N)[CH:1]([NH2:2])[Cl:3] → CCC(=N)[CH:1]=[NH:2].[ClH:3] (loss of hydrogen chloride): broken C1–Cl3, N2–H4; formed Cl3–H4; Ea = 1.03 ± 0.02 eV; reaction energy 0.69 ± 0.02 eV

C[CH2:1][C:2](=N)[CH:3](N)[Cl:4] → C[CH2:1][CH:3](N)[C:2](=N)[Cl:4] (rearrangement): broken C1–C2, C3–Cl4; formed C1–C3, C2–Cl4; Ea = 2.66 ± 0.02 eV; reaction energy -0.01 ± 0.02 eV

CCC(=[NH:1])[CH:2](N)Cl → CC/C([NH2:1])=[C:2](\N)Cl ([1,3] hydrogen shift): broken C2–H3; formed N1–H3; Ea = 3.11 ± 0.02 eV; reaction energy 0.12 ± 0.02 eV

C[CH2:1]C(C(N)Cl)=[NH:2] → C/[CH:1]=C(\C(N)Cl)[NH2:2] ([1,3] hydrogen shift): broken C1–H3; formed N2–H3; Ea = 3.84 ± 0.02 eV; reaction energy 0.12 ± 0.02 eV

---

C=C1CC[C@:1]([NH2:2])([NH:3]C)[C@H](C)C1 → C=C1CC[C:1](=[NH:2])C(C)C1.C[NH2:3] (loss of methylamine): broken C1–N3, N2–H4; formed N3–H4; Ea = 2.42 ± 0.03 eV; reaction energy 0.60 ± 0.03 eV

C=C1CC[C@@:1]([NH2:2])([NH:3]C)[C@@H](C)C1 → C=C1CC/[C:1](=[N:3]\C)C(C)C1.[NH3:2] (loss of ammonia): broken C1–N2, N3–H4; formed N2–H4; Ea = 2.56 ± 0.03 eV; reaction energy 0.46 ± 0.03 eV

CN[C@]1([NH2:3])CC[C:2](=[CH2:1])C[C@@H]1C → CN[C@]12CC[C@:2]([CH3:1])(C[C@@H]1C)[NH:3]2 (rearrangement): broken N3–H4; formed C1–H4, C2–N3; Ea = 3.50 ± 0.03 eV; reaction energy -0.28 ± 0.03 eV

CN[C@]1(N)C[CH2:3][C:2](=[CH2:1])C[C@@H]1C → CN[C@]1(N)C[C@@H:3]2[CH2:1][C@@H:2]2C[C@@H]1C (rearrangement): broken C3–H4; formed C1–C3, C2–H4; Ea = 3.55 ± 0.09 eV; reaction energy 0.55 ± 0.03 eV

C=C1CC[C@@:1](N)([NH:2]C)[C@@H:3](C)C1 → C=C(CC/[C:1](N)=[N:2]/C)C[CH2:3]C (rearrangement): broken C1–C3, N2–H4; formed C3–H4; Ea = 3.78 ± 0.03 eV; reaction energy 0.29 ± 0.03 eV

CN[C@]1([NH2:3])CC[C:2](=[CH2:1])C[C@@H]1C → CN[C@]12CC[C@@H:2](C[C@@H]1C)[CH2:1][NH:3]2 (rearrangement): broken N3–H4; formed C1–N3, C2–H4; Ea = 5.61 ± 0.04 eV; reaction energy 5.31 ± 0.03 eV

---

C[C@@H](O)[C@@:2]1(C=[CH2:1])S[P:3]1[NH2:4] → CC(O)/[C:2](=C\[CH3:1])S[P:3]=[NH:4] (rearrangement): broken C2–P3, N4–H5; formed C1–H5; Ea = 2.22 ± 0.03 eV; reaction energy 0.41 ± 0.03 eV

C[C@H:3]([C@@:2]1(C=[CH2:1])SP1N)[OH:4] → C[CH:3]=[O:4].NP1S/[C:2]1=C\[CH3:1] (loss of acetaldehyde): broken C2–C3, O4–H5; formed C1–H5; Ea = 2.30 ± 0.03 eV; reaction energy 0.83 ± 0.03 eV

C=[CH:1][C@:2]1([C@@H](C)O)[S:3][P:4]1N → C=[CH:1][P:4](N)[C:2](C(C)O)=[S:3] (rearrangement): broken C1–C2, S3–P4; formed C1–P4; Ea = 2.54 ± 0.03 eV; reaction energy 0.78 ± 0.03 eV

C=C[C@]1([C@@H](C)O)[S:1][P:2]1[NH2:3] → C=C[C@]([C@@H](C)O)([SH:1])[P:2]=[NH:3] (rearrangement): broken S1–P2, N3–H4; formed S1–H4; Ea = 2.76 ± 0.03 eV; reaction energy 1.11 ± 0.03 eV

C=C[C@]1([C@@H:1]([CH3:2])[OH:3])SP1N → C=CC1([CH:1]=[CH2:2])SP1N.[OH2:3] (loss of water): broken C1–O3, C2–H4; formed O3–H4; Ea = 3.20 ± 0.03 eV; reaction energy 0.71 ± 0.03 eV

C=C[C@]1([C@@H:1]([CH3:2])[OH:3])SP1N → C=CC1([CH:1]=[O:3])SP1N.[CH4:2] (loss of methane): broken C1–C2, O3–H4; formed C2–H4; Ea = 3.98 ± 0.03 eV; reaction energy 0.54 ± 0.03 eV

---

C=C(C)[C@]1(C)[NH:1][C@H:2]1[NH2:3] → C=C(C)C(C)([NH2:1])[CH:2]=[NH:3] (rearrangement): broken N1–C2, N3–H4; formed N1–H4; Ea = 2.11 ± 0.03 eV; reaction energy -0.50 ± 0.02 eV

CC(=[CH2:1])[C@:2]1(C)[NH:3][C@H:4]1N → CC([CH3:1])=[C:2](C)[C:4](N)=[NH:3] (rearrangement): broken C2–N3, C4–H5; formed C1–H5; Ea = 2.46 ± 0.02 eV; reaction energy -1.15 ± 0.03 eV

C=[C:1](C)[C@:2]1(C)[NH:3][C@H:4]1N → C=[C:1](C)[CH:4](N)[C:2](C)=[NH:3] (rearrangement): broken C1–C2, N3–C4; formed C1–C4; Ea = 2.57 ± 0.03 eV; reaction energy -0.63 ± 0.02 eV

C=C(C)[C@]1(C)[NH:1][C@H:2]1[NH2:3] → C=C(C)C1(C)[N:1]=[CH:2]1.[NH3:3] (loss of ammonia): broken N1–H4, C2–N3; formed N3–H4; Ea = 2.61 ± 0.02 eV; reaction energy 1.03 ± 0.02 eV

C=C(C)[C@:1]1(C)N[C@H:2]1[NH2:3] → C=C(C)[CH:1](C)N[CH:2]=[NH:3] (rearrangement): broken C1–C2, N3–H4; formed C1–H4; Ea = 3.70 ± 0.02 eV; reaction energy -0.78 ± 0.02 eV

---

CCC(C)(C)/[C:1](=N/C[NH2:3])[CH3:2] → CCC(C)(C)/[CH:1]=N/C[NH:3][CH3:2] (rearrangement): broken C1–C2, N3–H4; formed C1–H4, C2–N3; Ea = 4.63 ± 0.03 eV; reaction energy 0.36 ± 0.03 eV

---

C[C@@H]1NC[C@H]([O:1][CH2:2][OH:3])N1 → C[C@@H]1NC[C@H]([OH:1])N1.[CH2:2]=[O:3] (loss of formaldehyde): broken O1–C2, O3–H4; formed O1–H4; Ea = 2.06 ± 0.03 eV; reaction energy 0.76 ± 0.03 eV

C[C@@H:1]1[NH:2]C[C@H](OCO)[NH:3]1 → C/[CH:1]=[N:3]/C(C[NH2:2])OCO (rearrangement): broken C1–N2, N3–H4; formed N2–H4; Ea = 2.65 ± 0.03 eV; reaction energy 0.26 ± 0.03 eV

C[C@@H:1]1[NH:2]C[C@H](OCO)[NH:3]1 → C/[CH:1]=[N:2]/CC(OCO)[NH2:3] (rearrangement): broken C1–N3, N2–H4; formed N3–H4; Ea = 2.90 ± 0.03 eV; reaction energy 0.19 ± 0.03 eV

OCO[C@H]1CN[C@@H:2]([CH3:1])[NH:3]1 → OCOC(CN[CH:2]=[CH2:1])[NH2:3] (rearrangement): broken C1–H4, C2–N3; formed N3–H4; Ea = 3.09 ± 0.03 eV; reaction energy 0.41 ± 0.03 eV

OCO[C@H]1C[NH:3][C@@H:2]([CH3:1])N1 → OCOC(C[NH2:3])N[CH:2]=[CH2:1] (rearrangement): broken C1–H4, C2–N3; formed N3–H4; Ea = 3.37 ± 0.03 eV; reaction energy 0.55 ± 0.03 eV

---

C=C[C@H:1]1[C:2]2=C[C@:3]12N → C=C[CH:1]=[C:2]=C[C:3]N (rearrangement): broken C1–C3, C2–C3; Ea = 1.04 ± 0.02 eV; reaction energy -0.36 ± 0.02 eV

C=C[C@H]1[C:1]2=C[C@:2]12[NH2:3] → C=CC1[CH:1]=C[C:2]1=[NH:3] (rearrangement): broken C1–C2, N3–H4; formed C1–H4; Ea = 2.26 ± 0.02 eV; reaction energy -1.93 ± 0.02 eV

---

COC[C:1](C)([CH3:2])[CH2:3][Cl:4] → COC[C:1](C)([CH2:3][CH3:2])[Cl:4] (rearrangement): broken C1–C2, C3–Cl4; formed C1–Cl4, C2–C3; Ea = 2.87 ± 0.03 eV; reaction energy -0.01 ± 0.02 eV

CO[CH2:1][C:2](C)(C)[CH2:3][Cl:4] → CO[CH2:1][Cl:4].C[C:2](C)=[CH2:3] (fragmentation): broken C1–C2, C3–Cl4; formed C1–Cl4; Ea = 3.04 ± 0.02 eV; reaction energy 0.96 ± 0.02 eV

CC(C)(CO[CH3:1])[CH2:2][Cl:3] → CC1(C)CO[CH2:1][CH2:2]1.[ClH:3] (loss of hydrogen chloride): broken C1–H4, C2–Cl3; formed C1–C2, Cl3–H4; Ea = 3.28 ± 0.02 eV; reaction energy 0.03 ± 0.02 eV

CC(C)(CCl)[CH2:3][O:2][CH3:1] → CC(C)(CCl)[CH3:3].[CH2:1]=[O:2] (loss of formaldehyde): broken C1–H4, O2–C3; formed C3–H4; Ea = 3.88 ± 0.09 eV; reaction energy 0.38 ± 0.02 eV

COC[C:1](C)([CH3:2])[CH2:3]Cl → COC[C:1](C)=[CH2:2].Cl[CH3:3] (loss of chloromethane): broken C1–C3, C2–H4; formed C3–H4; Ea = 4.02 ± 0.09 eV; reaction energy 1.14 ± 0.02 eV

C[O:1][CH2:2][C:3](C)(CCl)[CH3:4] → C[O:1][C:3](C)(CCl)[CH2:2][CH3:4] (rearrangement): broken O1–C2, C3–C4; formed O1–C3, C2–C4; Ea = 4.62 ± 0.02 eV; reaction energy 0.03 ± 0.02 eV

---

N=C[PH:3]N.NSC(=S)[C:2]#[N:1] → N=C[P:3](N)[C:2](C(=S)SN)=[NH:1] (addition): broken P3–H4; formed N1–H4, C2–P3; Ea = 1.39 ± 0.03 eV; reaction energy -0.83 ± 0.03 eV

N=C[PH:3]N.NSC(=S)[C:2]#[N:1] → N=C[P:3](N)/[N:1]=[CH:2]/C(=S)SN (addition): broken P3–H4; formed N1–P3, C2–H4; Ea = 1.44 ± 0.03 eV; reaction energy -1.10 ± 0.03 eV

NPC=[NH:3].NSC(=S)[C:2]#[N:1] → NP/C=[N:3]/[C:2](C(=S)SN)=[NH:1] (addition): broken N3–H4; formed N1–H4, C2–N3; Ea = 1.90 ± 0.03 eV; reaction energy -0.70 ± 0.03 eV

N=CP[NH2:3].NSC(=S)[C:2]#[N:1] → N=CP[NH:3][C:2](C(=S)SN)=[NH:1] (addition): broken N3–H4; formed N1–H4, C2–N3; Ea = 2.21 ± 0.03 eV; reaction energy -0.78 ± 0.03 eV